Isomers, calculated energies in kJ/mol (gas phase, no zero-point energy; best shapes found; from a machine-learned potential)

isomer,energy
CC(N=C=CN)C(=O)ON,0
C/C=N/[C]CNC(=O)ON,27 ± 3
C[C@@H]1N=C=CN[C@]1(O)ON,123 ± 3

isomer,energy
CC(C)(N=O)C1COCC=N1,0
C=C(CO)/N=C/C(C)(C)N=O,34 ± 3
CC(C)(/C=N/C1COC1)N=O,90 ± 3
CC(/C=N/C1COC1)CN=O,104 ± 3
CC(C)(C#[N+]C1COC1)N[O-],207 ± 9